Isomers, calculated energies in kcal/mol (gas phase, electronic energies; best shapes found; ±0.6 kcal/mol)

isomer,energy
CN1C(=N)[C@@H](F)[C@H]1Br,0.0
C/N=C/C(F)=C(\N)Br,0.1
CN(/C=C/F)C(=N)Br,4.2
C/N=C/C(F)=C(/N)Br,5.6
CN1C(N)=C(F)C1Br,19.7
CN1C=C(F)C1(N)Br,24.6

isomer,energy
CC1=CCOC1=N,0.0
C/C(C#N)=C/CO,9.5
CC1=COCC1=N,9.7
C/C(C#N)=C\CO,11.4
CO/C=C(\C)C#N,15.4
C/C(C=N)=C/C=O,15.5
CC#CNCC=O,44.5
CC(=C=N)C1CO1,48.5
C[C@@]1([C@@H]2CO2)C=N1,63.6

isomer,energy
C#CO[SiH2]CCC,0.0
CCC1O[C]C[SiH2]1,38.2
C#COC([SiH3])CC,44.3

isomer,energy
N[C@@]1(S)C[C@@H](/C(Cl)=C\O)CO1,0.0
N=C(S)CC(CO)/C(Cl)=C\O,4.5
[NH3+][C@@]1([S-])C[C@@H](/C(Cl)=C\O)CO1,21.3

isomer,energy
O=C1CC(=S)C=CO1,0.0
O=C/C=C1/SC1C=O,30.5
O=C1OCC=C2SC12,32.3
C=CC1=[S+]C1C(=O)[O-],54.9
OC1=C2SC2=CCO1,64.5

isomer,energy
C/N=C/C(C)(CF)SS,0.0
C/N=C/[C@@H](F)[C@@H](C)SS,1.5
CN[C@@H]1[C@@H](F)[C@@]1(C)SS,16.2